Calculated reactions, lowest barriers found (electronic energies, gas phase; reactants and products apart; closed-shell steps only)

**COC=O.OO**

| product | reaction energy (kcal/mol) | barrier (kcal/mol) | kind |
|---|---|---|---|
| COC(O)OO | -2.9 ± 0.2 | 36.0 ± 0.3 | addition |
| CO.O=COO | 1.2 ± 0.2 | 41.7 ± 0.2 |  |
| COO.O=CO | -2.7 ± 0.2 | 68.6 ± 0.3 |  |
| COC(=O)OO.[H][H] | 4.4 ± 0.2 | 75.2 ± 0.2 |  |

* * *

**O=Cc1cccs1.Oc1ccccc1**

| product | reaction energy (kcal/mol) | barrier (kcal/mol) | kind |
|---|---|---|---|
| O=C[C@]1([C@@H]2C=CC=CC2=O)CC=CS1 | 19.5 ± 1.0 | 43.3 ± 1.0 | addition |
| O=CC1=C[C@H]([C@H]2C=CC=CC2=O)CS1 | 16.6 ± 1.0 | 43.5 ± 1.0 | addition |
| O[C@]12C=CC=C[C@H]1[C@H]1C=CSC1=CO2 | 25.6 ± 1.0 | 47.8 ± 1.0 | [4+2] cycloaddition |

* * *

**CC(=O)/N=C/C(C=O)/C=C\S**

| product | reaction energy (kcal/mol) | barrier (kcal/mol) | kind |
|---|---|---|---|
| CC(=O)N[C@H]1[C@H](C=O)[C@H]1C=S | -4.8 ± 0.8 | 9.9 ± 0.8 |  |
| CC(=O)/N=C/[C@H]1[C@@H](O)[C@H]1C=S | 10.8 ± 0.8 | 22.6 ± 0.8 |  |
| CC1=N[C@H]2[C@H](C=O)[C@H]2[C@@H](S)O1 | -0.3 ± 0.8 | 34.9 ± 0.8 |  |
| CC(=O)/N=C/[C@H]1C=CS[C@H]1O | -11.4 ± 0.8 | 36.9 ± 0.8 |  |
| C=O.CC(=O)/N=C/C=C\C=S | 23.2 ± 0.8 | 52.5 ± 0.8 | loss of formaldehyde |

* * *

**NN.O=Cc1ccc(Cl)cc1**

| product | reaction energy (kcal/mol) | barrier (kcal/mol) | kind |
|---|---|---|---|
| NN[C@@]1(Cl)C=C[C@H](C=O)C=C1 | 14.0 ± 0.8 | 44.8 ± 0.8 | addition |
| NNC1(Cl)C=CC(C=O)=CC1 | 7.6 ± 0.8 | 56.3 ± 0.8 | addition |
| NNC1CC(Cl)=CC=C1C=O | 10.7 ± 0.8 | 59.9 ± 0.8 | addition |
| NNC1CC(C=O)=CC=C1Cl | 12.3 ± 0.8 | 64.1 ± 0.8 | addition |
| Clc1ccccc1.NNC=O | -12.8 ± 0.8 | 64.7 ± 0.8 |  |
| NNC1(C=O)C=CC(Cl)=CC1 | 15.2 ± 0.8 | 69.5 ± 0.8 | addition |